Hydrogen transfer between molecules, calculated (gas phase, electronic energies; relative to separate molecules; products in contact; from a machine-learned potential)

barrier, reaction energy in kcal/mol
CC(=O)/C=N\N.NC/C=C/NO>>CC(=O)CN=[NH2+].NC/C=C/N[O-]  38.0 ± 2.2  +27.8 ± 2.2
Cc1coc(O)c1.Cc1n[nH][nH]c1=N>>Cc1coc([O-])c1.Cc1n[nH][nH]c1=[NH2+]  -8.8 ± 1.0  -11.5 ± 1.0
CN1CC1=C=N.N=C(N)CF>>C[N+]1=C(C=N)C1.[NH-]/C(N)=C/F  44.8 ± 2.1  +29.9 ± 2.2
CS(=O)CBr.[CH2-][S+](C)C>>C/S([O-])=C/Br.C[S+](C)C  10.0 ± 0.6  +1.1 ± 0.6
CS(=O)CBr.[CH2-][S+](C)C>>C=S([O-])CBr.C[S+](C)C  17.1 ± 0.6  +7.2 ± 0.6